Computed reactions, easiest found (gas phase, no zero-point energy; products apart; closed-shell steps only; from a machine-learned potential)

# CCOCCN1CN1
1. [CH2-]/[NH+]=N\CCOCC; activation energy 214 ± 3 kJ/mol, energy change +16 ± 2 kJ/mol
2. CCOCC[NH+]1[CH-]N1; activation energy 304 ± 2 kJ/mol, energy change +235 ± 2 kJ/mol

---

# C=C1CC(C)(C)C1SS
1. CC1(C)CC2(C)C1S2=S; activation energy 102 ± 3 kJ/mol, energy change +39 ± 3 kJ/mol
2. C=C1[CH-][S+](S)C(C)(C)C1; activation energy 245 ± 9 kJ/mol, energy change +62 ± 3 kJ/mol
3. C=C1CC(C)(C)C1=S.S; activation energy 279 ± 9 kJ/mol, energy change +72 ± 3 kJ/mol

---

# COC(=C(C)C)C(N)N
1. COC(C=N)=C(C)C.N; activation energy 242 ± 3 kJ/mol, energy change +37 ± 3 kJ/mol
2. CNC(N)C(O)=C(C)C; activation energy 287 ± 3 kJ/mol, energy change -37 ± 3 kJ/mol
3. COC=C(C)C.N=CN; activation energy 318 ± 3 kJ/mol, energy change +35 ± 3 kJ/mol
4. CC(C)=C=C(N)N.CO; activation energy 335 ± 3 kJ/mol, energy change +97 ± 3 kJ/mol

---

# CC1=COCCN1N
1. C/C(C=O)=N\N.C=C; activation energy 211 ± 2 kJ/mol, energy change +37 ± 2 kJ/mol
2. C=COC/C(C)=N/N; activation energy 323 ± 2 kJ/mol, energy change +17 ± 2 kJ/mol
3. C[C@@]12CO[C@@H]1CN2N; activation energy 342 ± 2 kJ/mol, energy change +115 ± 2 kJ/mol

---

# CCCN1CC1CC
1. C=[N+]([CH-]CC)CCC; activation energy 211 ± 3 kJ/mol, energy change +83 ± 2 kJ/mol
2. CCC/C=N/CCC; activation energy 264 ± 9 kJ/mol, energy change -66 ± 2 kJ/mol
3. CCC[NH+]1[CH-]C1CC; activation energy 275 ± 2 kJ/mol, energy change +212 ± 2 kJ/mol
4. CC/C=N/C(C)CC; activation energy 283 ± 9 kJ/mol, energy change -78 ± 2 kJ/mol
5. C/C=C/CNCCC; activation energy 302 ± 2 kJ/mol, energy change -28 ± 2 kJ/mol
6. C=CC.CCC1CN1; activation energy 329 ± 2 kJ/mol, energy change +87 ± 2 kJ/mol

---

# CN[C@@]1(C=O)CC[C@]12CN2
1. C/N=C1\CC[C@]2(CN2)[C@H]1O; activation energy 102 ± 3 kJ/mol, energy change -88 ± 3 kJ/mol
2. C[NH2+]/C(=C\[O-])CCC1=NC1; activation energy 158 ± 3 kJ/mol, energy change +78 ± 3 kJ/mol
3. CCC1(C(=C=O)NC)CN1; activation energy 215 ± 9 kJ/mol, energy change +3 ± 3 kJ/mol
4. CN1[C@H](O)[C@@]12CC[C@]21CN1; activation energy 281 ± 9 kJ/mol, energy change +78 ± 3 kJ/mol
5. C=N.O/C=C1\CCC12CN2; activation energy 294 ± 3 kJ/mol, energy change +122 ± 3 kJ/mol
6. C/N=C1/CCC12CN2.[C-]#[O+].[H][H]; activation energy 307 ± 3 kJ/mol, energy change +130 ± 3 kJ/mol
7. CNC1(C=O)CC=C1CN; activation energy 318 ± 3 kJ/mol, energy change -22 ± 3 kJ/mol
8. CN[C]CCC1CN1.[C-]#[O+]; activation energy 333 ± 3 kJ/mol, energy change +112 ± 3 kJ/mol
9. CCC(C=O)(NC)C1=NC1; activation energy 379 ± 3 kJ/mol, energy change +18 ± 3 kJ/mol

---

# O[C@@H]1C[C@H](P)OCS1
1. O=CCC(P)OCS; activation energy 216 ± 2 kJ/mol, energy change +39 ± 2 kJ/mol
2. OCSC(O)CC=P; activation energy 220 ± 2 kJ/mol, energy change +31 ± 2 kJ/mol
3. O/C=C/C(P)OCS; activation energy 288 ± 2 kJ/mol, energy change +69 ± 2 kJ/mol
4. O.PC1C=CSCO1; activation energy 301 ± 2 kJ/mol, energy change +50 ± 2 kJ/mol
5. OCSC(O)/C=C/P; activation energy 332 ± 2 kJ/mol, energy change +43 ± 2 kJ/mol
6. CC(P)OCSC=O; activation energy 373 ± 2 kJ/mol, energy change +14 ± 2 kJ/mol

---

# C=C(C)N1C=CC1
1. C=C/C=N/C(=C)C; activation energy 115 ± 2 kJ/mol, energy change -86 ± 2 kJ/mol
2. CC1(C)C2C=CN21; activation energy 265 ± 2 kJ/mol, energy change +57 ± 2 kJ/mol